Loss of propene: 7 computed examples (gas phase, electronic energies; products apart; closed-shell steps only; from a machine-learned potential)

(barrier, reaction energy; eV)
C=NC(F)C#COC(C)C>>C=CC.C=NC(F)C=C=O  1.42 ± 0.03  -0.52 ± 0.03
C=NC(F)C#COC(C)C>>C=CC.C=NC(F)C#CO  2.40 ± 0.03  0.93 ± 0.03
CCCC(=S)C#CCO>>C=CC.OCC=C=C=S  2.49 ± 0.03  1.10 ± 0.03
CCCSN>>C=CC.NS  2.58 ± 0.02  1.10 ± 0.02
CB1CCS/C1=N\OC(C)C>>C=CC.CB1CCSC1N=O  2.84 ± 0.03  1.92 ± 0.03
CC(C)O[C@@H](C)[C@@H](C)CS>>C=CC.C[C@H](O)[C@@H](C)CS  3.07 ± 0.03  0.79 ± 0.03
C=C(C)[C@@H](C)[C@@H](C)CF>>C=CC.C=CC(C)CF  5.01 ± 0.03  1.13 ± 0.03